Lowest calculated barriers found (gas phase, no zero-point energy; reactants and products apart; closed-shell steps only)

reactant: CCC(F)(OC(C)=O)C1CC1
product: C/C=C(\F)C1CC1.CC(=O)O
barrier: 49.6 ± 0.8 kcal/mol
reaction energy: 18.9 ± 0.8 kcal/mol

reactant: CCC(F)(OC(C)=O)C1CC1
product: CC(=O)O.CCC(F)=C1CC1
barrier: 57.2 ± 0.8 kcal/mol
reaction energy: 30.2 ± 0.8 kcal/mol

reactant: CCC(F)(OC(C)=O)C1CC1
product: C/C=C/C(F)(CC)OC(C)=O
barrier: 72.5 ± 2.1 kcal/mol
reaction energy: -4.9 ± 0.8 kcal/mol

reactant: CCC(F)(OC(C)=O)C1CC1
product: C=C(C)C(F)(CC)OC(C)=O
barrier: 75.5 ± 2.1 kcal/mol
reaction energy: -4.2 ± 0.8 kcal/mol

reactant: CCC(F)(OC(C)=O)C1CC1
product: C=C(O)OC(F)(CC)C1CC1
barrier: 75.7 ± 0.8 kcal/mol
reaction energy: 26.4 ± 0.8 kcal/mol

reactant: CCC(F)(OC(C)=O)C1CC1
product: CC[C@@]1(F)O[C@](C)(O)[C@@H]2C[C@@H]21
barrier: 83.4 ± 0.8 kcal/mol
reaction energy: 2.1 ± 0.8 kcal/mol

reactant: CCC(F)(OC(C)=O)C1CC1
product: C[C@@]1(O)CC[C@@](F)(C2CC2)O1
barrier: 87.2 ± 0.8 kcal/mol
reaction energy: 0.7 ± 0.8 kcal/mol

reactant: C/C=C/CPC.O=C1CSP1
product: CCC(CPC)P1SCC1=O
barrier: 26.5 ± 0.8 kcal/mol
reaction energy: -27.1 ± 0.8 kcal/mol

reactant: C/C=C/CPC.O=C1CSP1
product: C/C=C/CPC.OC1=PSC1
barrier: 46.6 ± 0.8 kcal/mol
reaction energy: 4.2 ± 0.8 kcal/mol

reactant: C=CC#C[C@@H]1CCNC[C@@H]1C
product: C=CC=C=CC(C)CNC=C
barrier: 55.7 ± 0.8 kcal/mol
reaction energy: 16.7 ± 0.8 kcal/mol

reactant: C=CC#C[C@@H]1CCNC[C@@H]1C
product: CC=C=C1[C@H]2[C@@H](C)CNC[C@@H]12
barrier: 83.4 ± 0.8 kcal/mol
reaction energy: 18.5 ± 0.8 kcal/mol

reactant: C=CC#C[C@@H]1CCNC[C@@H]1C
product: C=CC#CC(CC)CCN=C
barrier: 110.2 ± 0.8 kcal/mol
reaction energy: 18.3 ± 0.8 kcal/mol

reactant: C=CC#C[C@@H]1CCNC[C@@H]1C
product: C=CC#C[C@H](C)[C@@H](C)CN=C
barrier: 110.5 ± 0.8 kcal/mol
reaction energy: 17.0 ± 0.8 kcal/mol